Calculated reactions (gas phase, no zero-point energy; ±0.8 kcal/mol)

**C/C=C(/NC)C(=O)SCCF**
  C=C/C(NC)=C(\O)SCCF   activation energy 42.8 kcal/mol  ([1,5] hydrogen shift)
  CCC(=C=O)NC.FCC=S   activation energy 55.1 kcal/mol
  C/N=C1\[C@@H](C)[C@@]1(O)SCCF   activation energy 60.3 kcal/mol
  CC/C(=N/C)C(=O)SCCF   activation energy 67.8 kcal/mol  ([1,3] hydrogen shift)
  C=N.CC=C=C(O)SCCF   activation energy 82.6 kcal/mol